Calculated relative energies of isomers, kcal/mol (electronic energies, gas phase; best shapes found; machine-learned potential, ±0.6 kcal/mol)

O[C@]1(F)SCC[C@H]1Br  0
O[C@H]1CCS[C@]1(F)Br  7
CCSC(F)(Br)C=O  23
C=C[C@H](O)[C@](F)(S)Br  28